Isomers by computed energy, kcal/mol (electronic energies, gas phase; best shapes found; machine-learned potential, ±0.7 kcal/mol)

O=C1CC(CCO)C(=O)N1 < NC(=O)C1CCOC(=O)C1 < O=C1C[C@H]2CCO[C@@]2(O)N1 < O=C1N[C@]2(O)C[C@H]1C[C@H]2O < O=C1N=C(O)CC1CCO < O=C1CC(CCO)C(O)=N1 < CC(CCO)C(=O)N=C=O < N=C1OC(=O)CC1CCO < O=C1CC(CCO)=C(O)N1 < O=C=NC(=O)CCCCO < O=C1C[C@H]2CCO[C@]2(O)N1 < O=C1NC(O)=CC1CCO < NC(=O)CC(=C=O)CCO < NC(=O)C(C=C=O)CCO < N=C(O)C(C=C=O)CCO
0.0, 4.0, 5.6, 12.9, 16.4, 17.6, 19.2, 19.4, 20.3, 20.9, 22.0, 23.9, 32.5, 34.1, 47.6

C=C1SC1=S < S=C=C1CS1 < C1#CSSC1
0.0, 6.9, 48.1